Calculated relative energies of isomers, kcal/mol (gas phase, electronic energies; best shapes found; machine-learned potential)

C=C(CCl)CC(C)C  0.0
C=C(CCl)C(C)(C)C  0.3 ± 0.6
C/C(=C/Cl)C(C)(C)C  1.3 ± 0.6
CC1(C)CC1(C)CCl  3.6 ± 0.6

CCOCC/C(C#N)=N/S  0.0
CCOC/C=C(/C#N)NS  5.0 ± 0.7
CCOC/C=C(\C#N)NS  5.4 ± 0.7
CCOCCc1[c-][nH+]sn1  19.5 ± 0.7

C=C(CC)C(N)(F)Br  0.0
CC/C(F)=C(/Br)CN  7.2 ± 0.6
CC/C(CN)=C(\F)Br  11.1 ± 0.6
CC[C@@]1([C@@H](F)Br)CN1  17.1 ± 0.6

CNC(C)(C)C(=N)CO  0.0
CNC(C)(C)/C(N)=C\O  2.5 ± 0.6
C=C(C)C(N)(CO)NC  7.5 ± 0.6
CN1C(C)(C)C1(N)CO  14.4 ± 0.6

CCC1=C(C=O)OCC1  0.0
CC/C(=C/C=O)CC=O  0.7 ± 0.4
C=C(CC)/C(C=O)=C\O  1.3 ± 0.4
CCC1=CCO/C1=C\O  2.8 ± 0.4
CCC(/C=C\O)=C/C=O  3.5 ± 0.4
CCC(/C=C/O)=C\C=O  4.6 ± 0.4
CCC1=CCO/C1=C/O  8.4 ± 0.4
CCC(=C=CO)CC=O  24.3 ± 0.4
C=COC(O)C#CCC  39.2 ± 0.4

C=C(CC=O)OCC  0.0
CCO/C=C/C=C\O  7.0 ± 0.3
CCO[C@@H]1C[C@H]1C=O  9.5 ± 0.3